Lowest calculated barriers found (gas phase, electronic energies; products apart; closed-shell steps only)

{
 "reactant": "C=C1C(=O)SC1C",
 "reactions_kcal_mol": [
  {
   "product": "C=C=CC.O=C=S",
   "barrier": 58.5,
   "reaction_energy": 14.3,
   "error": 0.6,
   "type": "retro-[2+2] cycloaddition"
  },
  {
   "product": "CC1SCC1=C=O",
   "barrier": 60.9,
   "reaction_energy": 20.9,
   "error": 2.1,
   "type": "[1,3] shift of a group"
  },
  {
   "product": "C=C=C=O.CC=S",
   "barrier": 65.5,
   "reaction_energy": 58.9,
   "error": 0.5,
   "type": "retro-[2+2] cycloaddition"
  },
  {
   "product": "C=C(C=O)C(C)=S",
   "barrier": 77.7,
   "reaction_energy": 13.1,
   "error": 0.5
  },
  {
   "product": "C=C1CCSC1=O",
   "barrier": 79.0,
   "reaction_energy": -11.2,
   "error": 0.5
  },
  {
   "product": "CC(=S)C(C)=C=O",
   "barrier": 91.5,
   "reaction_energy": 4.9,
   "error": 2.1
  }
 ]
}

{
 "reactant": "C/N=C/C(C(C)=N)=C(/C)F",
 "reactions_kcal_mol": [
  {
   "product": "C=C(F)/C(=C\\NC)C(C)=N",
   "barrier": 57.3,
   "reaction_energy": 4.2,
   "error": 0.7,
   "type": "[1,5] hydrogen shift"
  },
  {
   "product": "C/N=C/C1=C(C)NCC1F",
   "barrier": 73.4,
   "reaction_energy": -9.4,
   "error": 0.7
  },
  {
   "product": "C.C/N=C/C(C#N)=C(/C)F",
   "barrier": 92.4,
   "reaction_energy": 4.3,
   "error": 2.1,
   "type": "loss of methane"
  }
 ]
}

{
 "reactant": "CCC1=CN(C)C(S)C=C1Br",
 "reactions_kcal_mol": [
  {
   "product": "CCC1=C(Br)C=CN(C)C1S",
   "barrier": 20.4,
   "reaction_energy": -2.7,
   "error": 0.8,
   "type": "[1,5] shift of a group"
  },
  {
   "product": "CC[C@H]1C=[N+](C)[C@H]([S-])C=C1Br",
   "barrier": 32.5,
   "reaction_energy": 21.9,
   "error": 0.8,
   "type": "[1,5] hydrogen shift"
  },
  {
   "product": "CCC(/C=N/C)=C(Br)/C=C/S",
   "barrier": 34.1,
   "reaction_energy": 15.5,
   "error": 0.8,
   "type": "ring opening"
  },
  {
   "product": "CCC1=C(Br)CC([S-])[N+](C)=C1",
   "barrier": 37.7,
   "reaction_energy": 16.5,
   "error": 0.8,
   "type": "[1,3] hydrogen shift"
  },
  {
   "product": "CCC1=C(Br)[C@H](C)[C@@H](S)N=C1",
   "barrier": 63.3,
   "reaction_energy": -5.5,
   "error": 0.8,
   "type": "[1,5] shift of a group"
  }
 ]
}

{
 "reactant": "NC1(C(F)S)CC1",
 "reactions_kcal_mol": [
  {
   "product": "CC[C@]1(N)S[C@@H]1F",
   "barrier": 39.9,
   "reaction_energy": -10.3,
   "error": 0.5
  },
  {
   "product": "F.NC1(C=S)CC1",
   "barrier": 43.7,
   "reaction_energy": 8.4,
   "error": 0.5,
   "type": "loss of hydrogen fluoride"
  },
  {
   "product": "CC/C(N)=C(/F)S",
   "barrier": 67.0,
   "reaction_energy": -9.8,
   "error": 2.1
  },
  {
   "product": "N[C@]1(S)CC[C@@H]1F",
   "barrier": 68.2,
   "reaction_energy": -5.0,
   "error": 2.1
  },
  {
   "product": "C=C[C@H](N)[C@H](F)S",
   "barrier": 70.0,
   "reaction_energy": -1.8,
   "error": 0.5
  },
  {
   "product": "N/C(=C/S)CCF",
   "barrier": 73.7,
   "reaction_energy": -10.1,
   "error": 0.5
  },
  {
   "product": "[NH3+][C@]1([C@H](F)S)[CH-]C1",
   "barrier": 74.7,
   "reaction_energy": 69.1,
   "error": 0.5,
   "type": "[1,3] hydrogen shift"
  },
  {
   "product": "CCC(=N)C(F)S",
   "barrier": 88.4,
   "reaction_energy": -11.0,
   "error": 0.5
  }
 ]
}